Partners for CC(=O)OC(=O)CF: lowest calculated barriers found (gas phase, electronic energies; reactants and products apart; closed-shell steps only; machine-learned potential)

| partner | products | barrier (kcal/mol) | reaction energy (kcal/mol) |
|---|---|---|---|
| acetic acid | CC(=O)OC(C)(O)OC(=O)CF | 10 ± 1 | -4 ± 1 |
| vinyl alcohol | CC(=O)OC(O)(CF)CC=O | 14 ± 1 | -22 ± 1 |
| methylenetrimethylphosphorane | CC(=O)O/C(=C\F)OP(C)(C)(C)C | 17 ± 1 | -10 ± 1 |
| dimethylamine | CN(C)C(C)(O)OC(=O)CF | 25 ± 1 | -14 ± 1 |
| ozone | CC(=O)OC(=O)C(F)OOO | 27 ± 2 | -47 ± 1 |
| trimethylamine | CN(C)C(=O)CF.COC(C)=O | 61 ± 1 | -12 ± 1 |